Retro-[2+2] cycloaddition: 6 computed examples (gas phase, electronic energies; closed-shell steps only; from a machine-learned potential)

barrier in kcal/mol
CC1=NC(=O)C1=S | CC#N.O=C=C=S | 42.5 ± 2.1
P[C@]12C[C@H]1CO2 | C=O.PC1=CC1 | 60.5 ± 2.1
N[C@H](O)C1=NC[C@@H]1CF | C=CCF.N#CC(N)O | 60.9 ± 2.1
C[C@H]1O[C@](C)(F)[C@@H]1S | C/C(F)=C/S.CC=O | 67.5 ± 0.6
CN1CC(C)(C)C1(C)Cl | C/N=C(/C)Cl.C=C(C)C | 68.3 ± 2.1
OC(O)=NCC1CCO1 | C=C.O=CCN=C(O)O | 72.9 ± 0.6